Computed reactions, easiest found (gas phase, no zero-point energy; relative to separate molecules; products apart, ions in contact; closed-shell steps only; from a machine-learned potential)

reaction, barrier, reaction energy (kcal/mol)
C=CC(=C)OC.FC(F)(F)OCS >> C=CC(C)(OC)SCOC(F)(F)F  32.3 ± 0.9  -19.4 ± 0.9
C=CC(=C)OC.FC(F)(F)OCS >> C/C=C(/CSCOC(F)(F)F)OC  46.9 ± 2.2  -20.8 ± 0.9
C=CC(=C)OC.FC(F)(F)OCS >> CO/C(C)=C/CC(S)OC(F)(F)F  53.2 ± 0.9  -25.1 ± 0.9
CC(=O)NCS.CNC >> CN(C)C(C)(O)NCS  40.1 ± 0.6  5.7 ± 0.6
C#CC1=C(CCl)C(C)CNC1 >> C=C=C1CNCC(C)/C1=C/Cl  55.7 ± 0.8  2.7 ± 0.8
C#CC1=C(CCl)C(C)CNC1 >> C#C[C-]1C[NH2+]CC(C)=C1CCl  65.4 ± 0.8  46.4 ± 0.8
C#CC1=C(CCl)C(C)CNC1 >> C=C=C1CNC[C@@H]2C[C@]12CCl  84.0 ± 0.8  8.8 ± 0.8
C=C(CN)C1(C)OC=C1C >> C=C(CN)/C(C)=C(\C)C=O  27.2 ± 0.7  -22.6 ± 0.7
C=C(CN)C1(C)OC=C1C >> C=C=CO/C(C)=C(/C)CN  55.5 ± 0.7  11.5 ± 0.7
C=C(CN)C1(C)OC=C1C >> C#CCN.CC1=C(C)OC1  77.5 ± 0.7  38.0 ± 0.7
C=CC=C.CP(C)CS >> C/C=C\CSCP(C)C  32.4 ± 0.7  -22.9 ± 0.6
C=CC=C.CP(C)CS >> C/C=C/CSCP(C)C  47.7 ± 0.7  -23.5 ± 0.6
C=CC=C.CP(C)CS >> C=CCCSCP(C)C  48.4 ± 0.7  -19.3 ± 0.6
C=CC=C.CP(C)CS >> C/C=C\CCP(C)CS  55.2 ± 2.1  -20.3 ± 0.6
C=CC=C.CP(C)CS >> C=CC(S)CCP(C)C  71.2 ± 2.1  -20.9 ± 0.6
CC[C@@]1(O)[C@@H](C)N1S >> CC=[N+]=C(O)CC.[SH-]  47.1 ± 0.6  23.6 ± 0.6
CSCN=[N+]=[N-] >> CS1=NC1.N#N  36.0 ± 0.4  -1.1 ± 0.4
CSCN=[N+]=[N-] >> C=N/N=N\SC  41.5 ± 0.4  15.8 ± 0.4
CSCN=[N+]=[N-] >> CSC=N.N#N  42.0 ± 2.0  -56.2 ± 0.4
CSCN=[N+]=[N-] >> C=S.CN=[N+]=[N-]  83.0 ± 0.4  27.1 ± 0.4
CCCC(=S)NC#N >> CCC/C(S)=N\C#N  33.0 ± 0.6  3.0 ± 0.6
CCCC(=S)NC#N >> CC/C=C(/S)NC#N  62.5 ± 0.6  13.7 ± 0.6
CCCC(=S)NC#N >> CCC=C=S.N=C=N  69.2 ± 0.6  36.0 ± 0.6
CCCC(=S)NC#N >> CCC1N[C]NC1=S  73.7 ± 0.6  11.1 ± 0.6
CCCC(=S)NC#N >> CC1CC(=S)N[C]N1  80.7 ± 0.6  12.3 ± 0.6
CCCC(=S)NC#N >> CC1CC(=S)NC1=N  84.2 ± 0.6  -20.7 ± 0.6
CCCC(=S)NC#N >> CCC.N#CN=C=S  84.7 ± 0.6  18.0 ± 0.6
CCCC(=S)NC#N >> CCC1C(=N)NC1=S  92.2 ± 0.6  2.8 ± 0.6